Isomers by computed energy, kJ/mol (gas phase, no zero-point energy; best shapes found; ±2 kJ/mol)

| isomer | energy |
|---|---|
| C=C(C)C(=C)C(=C)F | 0 |
| C=C(C)C1=C(F)CC1 | 15 |
| CC(C)=C1CC=C1F | 28 |
| C=C(C)[C@@]12C[C@@H]1[C@@H]2F | 94 |
| CC(C)=C1[C@@H]2C[C@]12F | 163 |